Isomers, calculated energies in kcal/mol (gas phase, no zero-point energy; best shapes found)

CC/C=C(\N=C(\C)F)C(C)=O  0.0
CC/C=C(/N=C(/C)F)C(C)=O  3.9 ± 0.8
C/C=C/C(/N=C(/C)F)=C(/C)O  11.0 ± 0.8
C=C(O)C(/C=C/C)=N\C(C)F  20.7 ± 0.8

C=C/C(C)=C(/C#N)NCl  0.0
CC1(/C(C#N)=N/Cl)CC1  1.5 ± 0.6
C[C@@]12C[C@@H]1C(=N)/C2=N\Cl  20.2 ± 0.6

C/[O+]=C/C(C)(C)B(O)O  0.0
C=C(CC[OH+]C)B(O)O  3.6 ± 0.6
C=[O+]CC(C)(C)B(O)O  14.8 ± 0.6
C=[O+]CCC(C)B(O)O  20.9 ± 0.6
COCC[C+](C)B(O)O  27.5 ± 0.6

C=C(/C=C/Cl)CC(C)=O  0.0
CC(=O)CC(C)=C=CCl  14.7 ± 0.6
CC1(O)CC(=C=CCl)C1  32.6 ± 0.6

N=C[C@@H](CO)[C@@H](O)Br  0.0
N/C=C(\CO)C(O)Br  2.6 ± 0.6
N[C@H]1OC[C@H]1[C@@H](O)Br  7.0 ± 0.6

CC(=O)ONC(=O)O  0.0
CC(=O)OC(=O)NO  11.6 ± 0.6
CC(=O)ON=C(O)O  13.0 ± 0.6
CC1(O)ON=C(O)O1  19.0 ± 0.6
C=C1ONC(O)(O)O1  36.4 ± 0.6

O=C(O)NS  0.0
OC(O)=NS  16.2 ± 0.3
N=C(O)OS  27.1 ± 0.3

CC/C=C(/C)CNN  0.0
CCCC1(C)CNN1  5.1 ± 0.6
CCCC1(C)CN1N  7.9 ± 0.6

CC(C)(C)N(C(N)=O)C(=O)O  0.0
CC(C)(C)N(C(=N)O)C(=O)O  14.9 ± 0.8
CC(C)(C)N1C(=O)OC1(N)O  18.9 ± 0.8

CC[C@@]1(F)P[C@@H]1C  0.0
C=C[C@@H](F)[C@@H](C)P  4.5 ± 0.5
C=C(CF)C(C)P  4.9 ± 0.5
CC(P)C1(F)CC1  10.2 ± 0.5